Lowest calculated barriers found (gas phase, electronic energies; machine-learned potential, ±1.1 kcal/mol)

**CS(=O)COC(=O)/C=C/c1ccc(F)cc1**

| product | barrier (kcal/mol) | reaction energy (kcal/mol) | kind |
|---|---|---|---|
| C[S+](O)[CH-]OC(=O)/C=C/c1ccc(F)cc1 | 50.3 | +28.2 | [1,3] hydrogen shift |